Isomers by computed energy, eV (gas phase, no zero-point energy; best shapes found; ±0.03 eV)

C[C@H]1NNCN1[C@@](C)(N)C=O < C=NN[C@H](C)N[C@@](C)(N)C=O < C/C=N\NCNC(C)(N)C=O < [CH2-][C@]([NH3+])(C=O)N1CNN[C@@H]1C
0.00, 0.17, 0.20, 2.52

---

C/C=C\C=C(/F)C=O < CCC1C=C(F)C1=O < CC/C=C/C(F)=C=O < C/C=C/C=C(/F)[C]O
0.00, 0.28, 0.72, 2.07